Reactions found by calculation (electronic energies, gas phase; relative to the pair in contact; products in contact; ±0.8 kcal/mol)

reactant: CC(C)(C)/C=C/[CH3:1].[O-][N+]([O-])=[CH2:2]
product: CC(C)(C)/C=C/[CH2-:1].O=[N+]([O-])[CH3:2]
bonds: broken C1-H3; formed H3-C2
barrier: 32.4 kcal/mol
reaction energy: 29.8 kcal/mol